Lowest calculated barriers found (gas phase, no zero-point energy; relative to separate molecules; products apart, ions in contact; closed-shell steps only; from a machine-learned potential)

**CC(CP)N(C)C**
- C=CCP.CNC: activation energy 69.3 ± 0.5 kcal/mol, ΔE = +20.5 ± 0.5 kcal/mol
- C=C(C)N(C)C.P: activation energy 72.3 ± 0.5 kcal/mol, ΔE = +18.3 ± 0.5 kcal/mol
- C.CN(C)/C=C/P: activation energy 86.0 ± 2.1 kcal/mol, ΔE = +14.2 ± 0.5 kcal/mol
- CC(C=P)N(C)C.[H][H]: activation energy 104.8 ± 0.5 kcal/mol, ΔE = +35.0 ± 0.5 kcal/mol
**CC/C=C/C(C)C#CO**
- C/C=C\[C@H]1/C(=C/O)[C@H]1C: activation energy 51.9 ± 0.4 kcal/mol, ΔE = -4.8 ± 0.4 kcal/mol
- CC/C=C/C(C)=C\[C]O: activation energy 59.6 ± 0.4 kcal/mol, ΔE = +12.9 ± 0.4 kcal/mol
- CC/C=C/C(C)C=C=O: activation energy 61.4 ± 0.4 kcal/mol, ΔE = -30.5 ± 0.4 kcal/mol
- C#CCC.CC=C=CO: activation energy 62.5 ± 0.4 kcal/mol, ΔE = +27.7 ± 0.4 kcal/mol
- CC/C=C1\C(=C/O)C1C: activation energy 81.8 ± 0.4 kcal/mol, ΔE = -0.7 ± 0.4 kcal/mol
**O=CC(=O)OC1CN1**
- C1=NC1.O=CC(=O)O: activation energy 37.4 ± 0.6 kcal/mol, ΔE = +22.4 ± 0.6 kcal/mol
- O=CNCC(=O)C=O: activation energy 55.5 ± 0.7 kcal/mol, ΔE = -27.7 ± 0.6 kcal/mol
- C/N=C/OC(=O)C=O: activation energy 62.1 ± 0.6 kcal/mol, ΔE = -13.2 ± 0.6 kcal/mol
- C1=CN1.O=CC(=O)O: activation energy 71.1 ± 0.6 kcal/mol, ΔE = +55.8 ± 0.6 kcal/mol
- O=C1CN1.O=C=CO: activation energy 83.8 ± 0.6 kcal/mol, ΔE = +46.8 ± 0.6 kcal/mol
**CN=C=NSC1(C)NO1**
- CN=C=NSNC(C)=O: activation energy 33.6 ± 2.1 kcal/mol, ΔE = -61.4 ± 0.6 kcal/mol
**CC[C@H]1C=C=C(O)[C@H](S)[C@H]1C**
- CC[C@H]1C=CC(=O)[C@H](S)[C@H]1C: activation energy 22.0 ± 0.8 kcal/mol, ΔE = -52.1 ± 0.8 kcal/mol
- CC[C@H]1C=C[C@]2(O)S[C@@H]2[C@H]1C: activation energy 37.7 ± 0.8 kcal/mol, ΔE = -41.7 ± 0.8 kcal/mol
- CC[C@@H]1[C@H](C)[C@H]2S[C@@H]1C=C2O: activation energy 45.8 ± 0.8 kcal/mol, ΔE = -40.6 ± 0.8 kcal/mol
**COC[S+](C)C1CN1**
- C=O.CSC1C[NH+]1C: activation energy 66.5 ± 0.6 kcal/mol, ΔE = -7.8 ± 0.6 kcal/mol
**BC(N)CN=C.CBC=C(O)O**
- B[C@H](N)CNC[C@H](BC)C(=O)O: activation energy 6.5 ± 0.8 kcal/mol, ΔE = -27.4 ± 0.8 kcal/mol
- B[C@H](N)CNC[C@@H](BC)C(=O)O: activation energy 7.4 ± 0.8 kcal/mol, ΔE = -26.3 ± 0.8 kcal/mol
**C[C@H]1OC(C)(C)[C@H]1O**
- CC(C)=CO.CC=O: activation energy 59.8 ± 0.3 kcal/mol, ΔE = +8.4 ± 0.3 kcal/mol
- CCOC(C)(C)C=O: activation energy 81.3 ± 0.3 kcal/mol, ΔE = -4.6 ± 0.3 kcal/mol
**CN1OCC[C@H]2C[C@H]21**
- C=CC/C=N/C.C=O: activation energy 35.4 ± 0.6 kcal/mol, ΔE = -13.5 ± 0.6 kcal/mol
- C=N[C@@H]1C[C@@H]1CCO: activation energy 49.8 ± 0.7 kcal/mol, ΔE = -26.8 ± 0.6 kcal/mol
- CN[C@@H]1C[C@@H]1CC=O: activation energy 50.7 ± 2.1 kcal/mol, ΔE = -32.6 ± 0.6 kcal/mol
- C=C[C@H]1C[C@H]1N(C)O: activation energy 80.0 ± 0.6 kcal/mol, ΔE = +7.1 ± 0.6 kcal/mol
**[O-]C(OO)c1ccc(Cl)cc1**
- [O-]/C=C1/C=CC(Cl)=CC1OO: activation energy 27.4 ± 0.8 kcal/mol, ΔE = +6.9 ± 0.8 kcal/mol
- O=CO.[O-]c1ccc(Cl)cc1: activation energy 34.1 ± 0.9 kcal/mol, ΔE = -71.2 ± 0.8 kcal/mol
**F[C@]12C=C[C@H](CO1)O2**
- C=O.Fc1ccco1: activation energy 29.1 ± 0.6 kcal/mol, ΔE = +11.2 ± 0.6 kcal/mol
- F[C@@]12OCC=C[C@@H]1O2: activation energy 46.7 ± 0.6 kcal/mol, ΔE = +6.8 ± 0.6 kcal/mol
- FC1=C[C@H]2O[C@H]2CO1: activation energy 49.2 ± 0.6 kcal/mol, ΔE = +10.9 ± 0.6 kcal/mol
- OCC1C=C=C(F)O1: activation energy 81.9 ± 0.6 kcal/mol, ΔE = +48.2 ± 0.6 kcal/mol
**CON(C)PC**
- C/N=P\C.CO: activation energy 50.2 ± 0.4 kcal/mol, ΔE = -14.6 ± 0.5 kcal/mol